Easiest reactions found, calculated (electronic energies, gas phase; products apart)

{
  "reactant": "C=C(CC)P(CO)C(C)=S",
  "reactions_kj_mol": [
    {
      "product": "C=O.CC/C(C)=P\\C(C)=S",
      "reaction_energy": 85,
      "barrier": 168,
      "error": 3,
      "type": "loss of formaldehyde"
    },
    {
      "product": "C=C(CC)P1COC1(C)S",
      "reaction_energy": 35,
      "barrier": 185,
      "error": 3
    },
    {
      "product": "C=C(CC)P1SC1(C)CO",
      "reaction_energy": -72,
      "barrier": 202,
      "error": 9
    },
    {
      "product": "C=C1SC(C)(CC)P1CO",
      "reaction_energy": -28,
      "barrier": 244,
      "error": 3
    },
    {
      "product": "C=C(CC)PC(C)=S.C=O",
      "reaction_energy": 90,
      "barrier": 250,
      "error": 3,
      "type": "loss of formaldehyde"
    },
    {
      "product": "C#CCC.C/C(S)=P/CO",
      "reaction_energy": 174,
      "barrier": 252,
      "error": 3
    },
    {
      "product": "CCC1COCP1C(C)=S",
      "reaction_energy": -42,
      "barrier": 272,
      "error": 3
    }
  ]
}

* * *

{
  "reactant": "C#C/N=C(/CC)CCl",
  "reactions_kj_mol": [
    {
      "product": "C=C=N/C(=C/Cl)CC",
      "reaction_energy": -42,
      "barrier": 200,
      "error": 2,
      "type": "[1,5] hydrogen shift"
    },
    {
      "product": "C=C(CC)N=C=CCl",
      "reaction_energy": -14,
      "barrier": 220,
      "error": 2,
      "type": "[1,5] shift of a group"
    },
    {
      "product": "C=C=N/C(=C\\Cl)CC",
      "reaction_energy": -37,
      "barrier": 223,
      "error": 2,
      "type": "[1,5] hydrogen shift"
    },
    {
      "product": "C#CN/C(=C/C)CCl",
      "reaction_energy": 16,
      "barrier": 288,
      "error": 2,
      "type": "[1,3] hydrogen shift"
    },
    {
      "product": "C=C=NC1(CCl)CC1",
      "reaction_energy": -6,
      "barrier": 311,
      "error": 2
    },
    {
      "product": "C=C=N/C(=C/C)CCl",
      "reaction_energy": -42,
      "barrier": 320,
      "error": 2,
      "type": "[1,5] hydrogen shift"
    }
  ]
}

* * *

{
  "reactant": "BO/C(=N\\C)O[SiH](C)N(C)C",
  "reactions_kj_mol": [
    {
      "product": "[BH3-]O/C(N=C)=[O+]/[SiH](C)N(C)C",
      "reaction_energy": 152,
      "barrier": 168,
      "error": 3,
      "type": "[1,5] hydrogen shift"
    },
    {
      "product": "BO[Si](C)(O/C=N/C)N(C)C",
      "reaction_energy": -159,
      "barrier": 314,
      "error": 3
    },
    {
      "product": "BO/C(=N\\C)O[SiH2]C.C=NC",
      "reaction_energy": 184,
      "barrier": 336,
      "error": 3
    }
  ]
}